Calculated reaction path (gas phase, no zero-point energy; machine-learned potential, ±0.6 kcal/mol)

FC1(Cl)CC#[N+][N-]1 → C=C=N/N=C(/F)Cl (ring opening)

Start (Å)
F -0.274 -1.605 -0.992
C -0.476 -0.543 -0.201
Cl -2.056 0.154 -0.589
C 0.631 0.554 -0.291
C 0.332 1.036 1.091
N 0.208 -0.034 1.844
N -0.413 -0.990 1.199
H 0.474 1.270 -1.087
H 1.599 0.055 -0.362

Saddle point (Å), 11.5 kcal/mol above the start
F -0.487 -1.746 -0.983
C -0.608 -0.748 -0.133
Cl -2.034 0.184 -0.549
C 0.798 0.726 -0.269
C 0.314 0.973 1.018
N 0.084 0.003 1.800
N -0.333 -1.092 1.160
H 0.541 1.388 -1.084
H 1.751 0.208 -0.347

Product (Å), -47.2 kcal/mol from the start
F -1.813 -2.786 -0.318
C -1.627 -1.511 -0.065
Cl -3.083 -0.691 0.250
C 1.891 1.441 0.155
C 0.756 0.797 0.161
N -0.380 0.313 0.209
N -0.448 -1.064 -0.085
H 2.246 1.905 -0.752
H 2.485 1.492 1.054

Changing bonds at start, saddle and product (Å; atoms numbered as listed): C2–C4 1.56, 2.04, 4.60


C=CO/C(C)=N\NC → C/N=N/[C@@]1(C)O[C@H]1C

Start (Å)
C 2.995 0.036 -1.325
C 1.907 0.647 -0.873
O 0.879 -0.073 -0.330
C -0.085 0.556 0.426
C 0.093 1.976 0.843
N -1.105 -0.108 0.797
N -1.160 -1.445 0.443
C -2.535 -1.900 0.345
H 3.776 0.620 -1.782
H 3.110 -1.035 -1.246
H 1.762 1.715 -0.939
H 1.051 2.123 1.342
H -0.711 2.215 1.530
H 0.042 2.660 -0.004
H -0.628 -1.634 -0.398
H -3.024 -1.732 1.301
H -2.529 -2.968 0.139
H -3.107 -1.386 -0.432

Saddle point (Å), 43.6 kcal/mol above the start
C 1.345 -0.474 -1.416
C 1.489 0.544 -0.461
O 1.632 0.154 0.871
C 0.329 0.686 0.843
C 0.186 1.992 1.552
N -0.774 -0.006 0.557
N -0.616 -1.206 0.065
C -1.885 -1.727 -0.452
H 1.276 -0.171 -2.452
H 1.916 -1.377 -1.223
H 1.720 1.577 -0.693
H 0.376 1.848 2.616
H -0.817 2.385 1.418
H 0.913 2.712 1.182
H 0.243 -1.054 -0.863
H -2.513 -2.008 0.391
H -1.673 -2.615 -1.042
H -2.413 -0.991 -1.058

Product (Å), 5.8 kcal/mol from the start
C 1.411 -0.308 -1.737
C 1.464 0.600 -0.548
O 1.573 -0.029 0.743
C 0.399 0.700 0.452
C 0.171 1.948 1.251
N -0.845 -0.012 0.234
N -0.818 -1.202 0.577
C -2.094 -1.873 0.350
H 1.079 0.247 -2.615
H 2.402 -0.708 -1.940
H 2.099 1.476 -0.653
H -0.150 1.685 2.259
H -0.604 2.557 0.790
H 1.094 2.518 1.315
H 0.733 -1.139 -1.563
H -2.445 -2.246 1.311
H -1.907 -2.735 -0.289
H -2.830 -1.207 -0.100

Changing bonds at start, saddle and product (Å; atoms numbered as listed): N7–H15 1.01, 1.27, 2.64; C1–H15 4.09, 1.36, 1.09; C2–C4 2.38, 1.75, 1.46


C=NOCC(=O)CC → CCC1=CONCO1

Start (Å)
C -1.307 0.767 3.417
N -1.242 0.065 2.360
O -1.338 0.878 1.225
C -1.043 0.097 0.097
C 0.440 -0.140 -0.108
O 1.273 0.296 0.648
C 0.810 -0.927 -1.348
C 1.588 -0.047 -2.323
H -1.269 0.228 4.350
H -1.390 1.847 3.391
H -1.554 -0.868 0.149
H -1.429 0.640 -0.768
H -0.085 -1.331 -1.822
H 1.429 -1.765 -1.028
H 0.976 0.783 -2.674
H 2.469 0.363 -1.834
H 1.906 -0.621 -3.192

Saddle point (Å), 55.3 kcal/mol above the start
C -0.699 0.262 2.914
N -1.609 0.066 2.024
O -1.726 1.087 1.034
C -1.247 0.287 -0.018
C 0.172 0.083 -0.049
O 0.913 0.506 0.847
C 0.723 -0.743 -1.191
C 1.485 0.156 -2.163
H -0.484 -0.563 3.576
H -0.217 1.222 2.995
H -1.539 -0.747 1.150
H -1.880 0.247 -0.891
H -0.083 -1.265 -1.708
H 1.395 -1.488 -0.766
H 0.820 0.898 -2.605
H 2.282 0.683 -1.640
H 1.924 -0.427 -2.969

Product (Å), 4.6 kcal/mol from the start
C -0.203 0.627 2.018
N -1.606 0.338 2.122
O -2.234 0.649 0.877
C -1.506 0.166 -0.190
C -0.238 -0.249 -0.113
O 0.473 -0.179 1.061
C 0.542 -0.813 -1.251
C 1.745 0.051 -1.618
H 0.262 0.426 2.980
H -0.100 1.677 1.748
H -1.726 -0.667 2.228
H -2.069 0.164 -1.109
H -0.128 -0.918 -2.105
H 0.878 -1.815 -0.978
H 1.423 1.040 -1.941
H 2.405 0.171 -0.762
H 2.315 -0.405 -2.426

Changing bonds at start, saddle and product (Å; atoms numbered as listed): C4–H11 1.09, 1.59, 2.57; C1–O6 3.81, 2.63, 1.42; N2–H11 2.42, 1.20, 1.02